Computed reactant, transition state and product (gas phase, no zero-point energy; machine-learned potential, ±2 kJ/mol)

CC1(C#N)C=C[C]O1 → C/C(C#N)=C\C=C=O (ring opening)

Start (Å)
C -0.621 -1.384 0.487
C -0.379 0.056 0.058
C -1.590 0.655 -0.512
N -2.548 1.097 -0.984
O -0.016 0.832 1.260
C 1.181 1.369 1.197
C 1.707 0.999 -0.144
C 0.815 0.257 -0.810
H -1.441 -1.421 1.198
H -0.874 -1.991 -0.379
H 0.283 -1.767 0.951
H 2.681 1.301 -0.492
H 0.888 -0.166 -1.800

Saddle point (Å), 29 kJ/mol above the start
C -0.642 -1.419 0.467
C -0.460 -0.047 -0.126
C -1.631 0.597 -0.624
N -2.590 1.128 -1.009
O 0.094 0.956 1.460
C 1.224 1.338 1.235
C 1.711 1.007 -0.116
C 0.797 0.286 -0.797
H -1.454 -1.404 1.189
H -0.887 -2.148 -0.307
H 0.272 -1.731 0.966
H 2.676 1.303 -0.491
H 0.976 -0.032 -1.816

Product (Å), -187 kJ/mol from the start
C -0.808 -1.041 0.561
C -0.529 -0.206 -0.657
C -1.425 -0.338 -1.764
N -2.169 -0.469 -2.644
O 1.258 0.631 2.681
C 1.354 0.770 1.536
C 1.493 0.971 0.234
C 0.503 0.654 -0.777
H -1.379 -0.487 1.306
H -1.380 -1.925 0.294
H 0.126 -1.365 1.018
H 2.411 1.468 -0.042
H 0.628 1.175 -1.717

Changing bonds at start, saddle and product (Å; atoms numbered as listed): C2–O5 1.48, 1.96, 3.88


CO[C]CCN → CO[C@@H]1C[C@H]1N

Start (Å)
C 1.622 0.112 0.578
O 2.016 0.587 -0.569
C 1.311 0.387 -1.828
C 0.327 -0.659 0.556
C -0.774 0.277 1.061
N -2.015 -0.471 1.230
H 1.370 -0.655 -2.128
H 0.275 0.702 -1.744
H 1.835 1.011 -2.542
H 0.421 -1.469 1.277
H 0.035 -1.087 -0.408
H -0.475 0.673 2.029
H -0.867 1.132 0.380
H -2.361 -0.787 0.332
H -2.733 0.121 1.625

Saddle point (Å), 98 kJ/mol above the start
C 1.209 -0.057 0.395
O 0.758 0.268 1.636
C -0.409 -0.328 2.201
C 0.245 -0.860 -0.474
C -0.064 0.513 -0.979
N 0.280 0.766 -2.337
H -0.466 0.052 3.216
H -1.314 -0.044 1.664
H -0.324 -1.413 2.228
H -0.574 -1.379 0.007
H 0.754 -1.483 -1.198
H 0.990 1.017 -0.361
H -0.946 0.975 -0.543
H 0.095 1.716 -2.621
H -0.178 0.126 -2.969

Product (Å), -160 kJ/mol from the start
C 0.822 0.197 0.128
O 0.600 0.584 1.450
C -0.466 -0.050 2.119
C 0.324 -1.076 -0.489
C -0.216 0.263 -0.943
N 0.214 0.746 -2.226
H -0.516 0.402 3.106
H -1.423 0.107 1.615
H -0.290 -1.122 2.228
H -0.352 -1.704 0.068
H 0.996 -1.594 -1.157
H 1.807 0.515 -0.180
H -1.228 0.478 -0.614
H 0.150 1.753 -2.272
H -0.364 0.368 -2.965

Changing bonds at start, saddle and product (Å; atoms numbered as listed): C5–H12 1.09, 1.32, 2.18; C1–C5 2.45, 1.96, 1.49; C1–H12 2.61, 1.33, 1.08


CCCC(C)C#CN → C=CC.CC=C=CN (loss of propene)

Start (Å)
C -2.181 -1.454 1.206
C -1.315 -0.658 0.239
C 0.101 -1.212 0.164
C 1.078 -0.374 -0.675
C 0.653 -0.279 -2.141
C 1.250 0.961 -0.088
C 1.360 2.066 0.385
N 1.440 3.338 0.871
H -1.764 -1.420 2.212
H -2.241 -2.502 0.908
H -3.196 -1.061 1.249
H -1.772 -0.669 -0.752
H -1.274 0.386 0.554
H 0.503 -1.295 1.177
H 0.074 -2.223 -0.251
H 2.044 -0.883 -0.640
H 0.515 -1.276 -2.561
H -0.281 0.272 -2.241
H 1.411 0.239 -2.725
H 2.342 3.761 0.718
H 1.185 3.404 1.844

Saddle point (Å), 240 kJ/mol above the start
C -1.513 -0.884 1.845
C -1.253 -0.702 0.371
C -0.192 -1.381 -0.262
C 1.380 -0.334 -0.812
C 1.390 -0.445 -2.325
C 1.189 0.919 -0.252
C 0.225 1.546 0.313
N -0.127 2.829 0.715
H -0.572 -0.924 2.396
H -2.049 -1.816 2.038
H -2.111 -0.071 2.254
H -2.105 -0.433 -0.241
H -0.650 0.701 0.420
H 0.357 -2.078 0.362
H -0.382 -1.742 -1.264
H 2.145 -0.947 -0.340
H 1.371 -1.489 -2.638
H 0.525 0.066 -2.744
H 2.288 0.013 -2.737
H 0.665 3.449 0.776
H -0.651 2.841 1.576

Product (Å), 83 kJ/mol from the start
C -2.196 -1.455 1.995
C -2.024 -1.507 0.510
C -0.890 -1.837 -0.105
C 2.098 0.252 -0.984
C 2.089 0.121 -2.482
C 1.203 0.917 -0.296
C 0.259 1.574 0.334
N 0.250 2.962 0.586
H -1.264 -1.697 2.504
H -2.961 -2.158 2.324
H -2.517 -0.463 2.319
H -2.891 -1.253 -0.090
H -0.634 1.045 0.645
H 0.001 -2.087 0.456
H -0.817 -1.851 -1.183
H 2.902 -0.250 -0.454
H 2.005 -0.928 -2.773
H 1.255 0.669 -2.912
H 3.017 0.502 -2.910
H 1.162 3.377 0.474
H -0.117 3.183 1.498

Changing bonds at start, saddle and product (Å; atoms numbered as listed): C2–H13 1.09, 1.53, 2.91; C3–C4 1.54, 1.97, 3.75; C7–H13 3.13, 1.22, 1.08